Calculated reaction energies (gas phase, electronic energies; reactants and products apart; closed-shell steps only)

# C=NCCBr.CPC(=O)F

| product | reaction energy (kJ/mol) | kind |
|---|---|---|
| CPC(F)OC/N=C/CBr | 17 ± 3 | addition |

# O=C=O.O=P(O)(O)O

| product | reaction energy (kJ/mol) | kind |
|---|---|---|
| O=C(O)OP(=O)(O)O | 36 ± 2 | addition |

# Cc1cccnn1

| product | reaction energy (kJ/mol) | kind |
|---|---|---|
| C=C1C=CC=NN1 | 63 ± 2 | hydrogen shift |
| C1=CC2CN2N=C1 | 184 ± 2 |  |

# O=C(Cl)CNSCCl

| product | reaction energy (kJ/mol) | kind |
|---|---|---|
| O=C(Cl)CNCSCl | -13 ± 2 |  |
| Cl.O=C=CNSCCl | 149 ± 2 | loss of hydrogen chloride |
| NCC(=O)Cl.S=CCl | 48 ± 2 |  |
| O/C(Cl)=C/NSCCl | 80 ± 2 | [1,3] hydrogen shift |

# CC#CC(CC)CC

| product | reaction energy (kJ/mol) | kind |
|---|---|---|
| C=C.CC=C=CCC | 121 ± 1 | loss of ethylene |
| C#CC.C/C=C/CC | 111 ± 1 |  |

# CC/C=C(/O)ON(C)CF

| product | reaction energy (kJ/mol) | kind |
|---|---|---|
| C=NCF.CCCC(=O)O | -196 ± 3 |  |
| CCC=C=O.CN(O)CF | 58 ± 3 |  |

# C=CO[SiH2]C(=C)SC=C

| product | reaction energy (kJ/mol) | kind |
|---|---|---|
| C=CO[SiH2]C1=[S+][CH-]CC1 | 35 ± 3 | ring closure (ring of 5) |
| C#C[SiH2]OC=C.CC=S | 119 ± 3 |  |
| C=CSC(=C)[SiH-]/[O+]=C\C | 192 ± 3 | [1,4] hydrogen shift |
| C=CSC1=[SiH]OCCC1 | 10 ± 3 |  |

# C=CN(N)C(=C=N)CC

| product | reaction energy (kJ/mol) | kind |
|---|---|---|
| C=CN([NH-])C(=C=[NH2+])CC | 126 ± 3 | [1,5] hydrogen shift |
| C=C/N=C(\CC)C(=N)N | -216 ± 3 | [1,3] shift of a group |
| C#C.CC/C(C=N)=N/N | 64 ± 3 | loss of acetylene |

# C=C1CC(N)(F)C1

| product | reaction energy (kJ/mol) | kind |
|---|---|---|
| C=C1CC(=N)C1.F | 72 ± 2 | loss of hydrogen fluoride |
| C=C1C=C(N)C1.F | 69 ± 2 | loss of hydrogen fluoride |
| C=C(C)CC(=N)F | -49 ± 2 |  |
| C=C(N)CC(=C)F | -8 ± 2 |  |

# N[C@@]1(S)CS[C@H](O)C1

| product | reaction energy (kJ/mol) | kind |
|---|---|---|
| [NH3+][C@@]1([S-])CS[C@H](O)C1 | 82 ± 2 | [1,3] hydrogen shift |
| N=C1CSC(O)C1.S | 65 ± 2 | loss of hydrogen sulfide |
| NC(S)(CS)CC=O | 45 ± 2 |  |
| NC1(S)C=CSC1.O | 53 ± 2 | loss of water |
| NC(S)(/C=C/O)CS | 85 ± 2 |  |

# C/C(N)=C(\C)C1(C#N)SS1

| product | reaction energy (kJ/mol) | kind |
|---|---|---|
| C/C(N)=C(\C)C(C#N)=S=S | -23 ± 3 | ring opening |

# N#CC1NS1

| product | reaction energy (kJ/mol) | kind |
|---|---|---|
| N#C[CH-][S+]=N | 23 ± 2 | ring opening |
| N#CC(=N)S | -82 ± 1 |  |